Computed reactions and barriers (gas phase, no zero-point energy; products apart, ions in contact; closed-shell steps only; from a machine-learned potential, ±3 kJ/mol)

reactant: CC/C=C/O[CH:1](N)[Br:2]
product: CC/C=C/O[CH:1]=[NH2+].[Br-:2]
bonds: broken C1–Br2
reaction energy: 26 kJ/mol
barrier: 51 kJ/mol

reactant: CC/[CH:1]=C/[O:2][CH:3](Br)[NH2:4]
product: Br[CH:3]=[NH:4].CC[CH2:1]C=[O:2]
bonds: broken O2–C3, N4–H5; formed C1–H5
reaction energy: 30 kJ/mol
barrier: 180 kJ/mol

reactant: CC/C=[CH:1]/[O:2][CH:3](N)[Br:4]
product: CC/C=[CH:1]/[Br:4].N[CH:3]=[O:2]
bonds: broken C1–O2, C3–Br4; formed C1–Br4
reaction energy: -17 kJ/mol
barrier: 197 kJ/mol

reactant: CC/C=C/[O:1][CH:2](Br)[NH2:3]
product: Br[CH:2]=[NH:3].CC/C=C/[OH:1]
bonds: broken O1–C2, N3–H4; formed O1–H4
reaction energy: 66 kJ/mol
barrier: 233 kJ/mol

* * *

reactant: C[C@H:1]1[O:2][CH2:3][C@:4]1(C)/C(Cl)=C/N
product: C[C:4](/C(Cl)=C/N)=[CH2:3].C[CH:1]=[O:2]
bonds: broken C1–C4, O2–C3
reaction energy: 7 kJ/mol
barrier: 262 kJ/mol

reactant: C[C@H:1]1[O:2][CH2:3][C@:4]1(C)/C(Cl)=C/N
product: C/[CH:1]=[C:4](C)/C(Cl)=C/N.[O:2]=[CH2:3]
bonds: broken C1–O2, C3–C4
reaction energy: 41 kJ/mol
barrier: 265 kJ/mol

reactant: C[C@]1(/C(Cl)=C/N)C[O:3][C@@H:2]1[CH3:1]
product: CC(C[OH:3])(/C(Cl)=C/N)[CH:2]=[CH2:1]
bonds: broken C1–H4, C2–O3; formed O3–H4
reaction energy: -11 kJ/mol
barrier: 277 kJ/mol

* * *

reactant: C=CC1=[CH:1][CH2:2]C(C)=C1F
product: C=CC1=C(F)C(C)=[CH:2][CH2:1]1
bonds: broken C2–H3; formed C1–H3
reaction energy: -9 kJ/mol
barrier: 132 kJ/mol

reactant: C=CC1=C[CH2:1][C:2](C)=C1F
product: C=CC1=C(F)[CH:2](C)[CH:1]=C1
bonds: broken C1–H3; formed C2–H3
reaction energy: 11 kJ/mol
barrier: 142 kJ/mol

reactant: C[C:4]1=C(F)C([CH:2]=[CH2:1])=[CH:3]C1
product: C[C@@:4]12C[C@H:3]3C(=C1F)[C@H:2]3[CH2:1]2
bonds: formed C1–C4, C2–C3
reaction energy: 286 kJ/mol
barrier: 368 kJ/mol

* * *

reactant: C[SiH2:1][C:2](C)(O)C#[C:3]CCl
product: C[SiH2:1][C:3](=C=[C:2](C)O)CCl
bonds: broken Si1–C2; formed Si1–C3
reaction energy: -42 kJ/mol
barrier: 178 kJ/mol

reactant: C[SiH2][C:1](C#CCCl)([CH3:2])[OH:3]
product: C[SiH2][C:1](C#CCCl)=[CH2:2].[OH2:3]
bonds: broken C1–O3, C2–H4; formed O3–H4
reaction energy: 29 kJ/mol
barrier: 267 kJ/mol

reactant: C[SiH2][C:1](C)(C#C[CH2:3]Cl)[OH:2]
product: C[SiH2][C:1](C)=C=C=[CH:3]Cl.[OH2:2]
bonds: broken C1–O2, C3–H4; formed O2–H4
reaction energy: 52 kJ/mol
barrier: 283 kJ/mol

reactant: C[SiH2:1][C:2](C)(C#CCCl)[OH:3]
product: C/[SiH:1]=[C:2](/C)C#CCCl.[OH2:3]
bonds: broken Si1–H4, C2–O3; formed O3–H4
reaction energy: 95 kJ/mol
barrier: 293 kJ/mol

reactant: C[SiH2:1][C:2](C)(O)C#C[CH2:3]Cl
product: C[C:2](O)=C=C=[CH:3]Cl.C[SiH3:1]
bonds: broken Si1–C2, C3–H4; formed Si1–H4
reaction energy: 125 kJ/mol
barrier: 296 kJ/mol

reactant: C[SiH2]C(C)([OH:1])[C:2]#[C:3]CCl
product: C[SiH2]C1(C)[O:1]/[C:2]1=[CH:3]/CCl
bonds: broken O1–H4; formed O1–C2, C3–H4
reaction energy: -3 kJ/mol
barrier: 327 kJ/mol